Calculated relative energies of isomers, kcal/mol (gas phase, electronic energies; best shapes found; from a machine-learned potential, ±0.5 kcal/mol)

isomer,energy
C=N[C]/C=N\N,0
CN=C=C=NN,1
C=NC#CNN,7
C=N/C=[C-]/[NH+]=N,20
NNC12[C]N1C2,37